Calculated reaction path (gas phase, no zero-point energy; ±1.3 kcal/mol)

C[C@H]1C[C@]2(NO2)O1 → CC1CC(=O)NO1

14
reactant, positions in Å
C -1.001 -1.531 0.691
C 0.226 -0.778 0.267
C 0.180 -0.002 -1.059
C 0.388 1.210 -0.182
N 1.269 2.300 -0.394
O -0.261 2.407 -0.258
O 0.368 0.481 1.006
H -1.892 -0.924 0.539
H -0.935 -1.792 1.746
H -1.095 -2.450 0.113
H 1.130 -1.371 0.398
H -0.788 -0.010 -1.554
H 0.979 -0.190 -1.768
H 1.574 2.588 0.539

14
transition state, 40 kcal/mol above the reactant
C -0.851 -1.565 0.708
C 0.272 -0.677 0.234
C 0.046 0.089 -1.065
C 0.245 1.409 -0.342
N 1.533 1.856 -0.145
O -0.520 2.425 -0.433
O 0.331 0.514 1.065
H -1.794 -1.021 0.687
H -0.665 -1.910 1.722
H -0.931 -2.433 0.053
H 1.229 -1.196 0.278
H -0.967 -0.003 -1.450
H 0.772 -0.066 -1.858
H 1.442 2.517 0.630

14
product, -38 kcal/mol relative to the reactant
C -0.374 -1.730 0.694
C 0.368 -0.536 0.157
C -0.304 0.229 -0.971
C 0.152 1.650 -0.713
N 0.816 1.623 0.506
O 0.028 2.627 -1.409
O 0.453 0.439 1.212
H -1.384 -1.447 0.983
H 0.139 -2.141 1.561
H -0.432 -2.502 -0.071
H 1.388 -0.802 -0.135
H -1.392 0.204 -0.876
H -0.027 -0.098 -1.969
H 0.711 2.422 1.114

Bond lengths, start to saddle to product (Å; atoms in order): C4-O7 1.39, 1.67, 2.29; N5-O6 1.54, 2.15, 2.30; N5-O7 2.47, 2.17, 1.43